CC(=N)C(F)F with 10 partners: lowest computed barriers found (gas phase, no zero-point energy; relative to separate molecules; closed-shell steps only; from a machine-learned potential, ±0.7 kcal/mol)

| partner | products | barrier (kcal/mol) | reaction energy (kcal/mol) |
|---|---|---|---|
| hydrogen cyanide | [C-]#[N+]C(C)(N)C(F)F | 32.7 | -3.5 |
| dimethylamine | CN(C)C(C)(N)C(F)F | 36.3 | -15.9 |
| methyl vinyl ether | C=C(NC(C)OC)C(F)F | 37.8 | -17.2 |
| imidazole | C[C@@](N)(C(F)F)[C@@H]1C=NC=N1 | 28.9 | -3.1 |
| phosphine | CC(N)(P)C(F)F | 41.4 | -18.1 |
| phenol | CC(N)(Oc1ccccc1)C(F)F | 32.3 | -12.6 |
| hydrazine | CC(N)(NN)C(F)F | 40.4 | -20.7 |
| 1,3-butadiene | C=CCCNC(=C)C(F)F | 41.7 | -11.8 |
| pyrrole | C[C@@]1(C(F)F)N[C@H]2C=C[C@@H]1N2 | 28.3 | 6.1 |
| methylenetrimethylphosphorane | CC1(C(F)F)CP(C)(C)(C)N1 | 10.8 | -22.8 |